Loss of hydrogen cyanide, calculated barrier and reaction energy (gas phase, electronic energies; products apart; closed-shell steps only; machine-learned potential)

(barrier, reaction energy; kJ/mol)
C=NN(/C=C/C)C(N)(F)S>>C#N.CC/C=N/C(N)(F)S  137 ± 3  -81 ± 3
C=NN1CCOC(C#N)=C1F>>C#N.N#CC1OCCN=C1F  145 ± 3  -81 ± 3
C=NN(C)C(=C)NS>>C#N.C/N=C(\C)NS  162 ± 3  -83 ± 2
C=NN(C)C(=C)NS>>C#N.C/N=C(/C)NS  165 ± 3  -85 ± 2
C=C=C(CN=C)C(Cl)(Cl)CC>>C#N.C=CC(=C)C(Cl)(Cl)CC  178 ± 3  -41 ± 3
C=NC(=O)C#CC(O)NS>>C#N.O=C=C=CC(O)NS  184 ± 3  33 ± 3
C=NN(/C=C/C)C(N)(F)S>>C#N.CC/C=N\C(N)(F)S  185 ± 3  -65 ± 3
N=CCC#CCCO>>C#N.C=C=CCCO  198 ± 2  56 ± 2
C[C@@]1(F)CCN=N[C@@]1(C)C#N>>C#N.CC1=NN=CCC1(C)F  233 ± 3  64 ± 3
C=NN(C)C(=C)NS>>C#N.C=C(NC)NS  262 ± 2  -51 ± 2
N=CC1CC(=O)C1>>C#N.O=C1CCC1  434 ± 3  42 ± 2
COCO/C(C)=C(/C)C=N>>C#N.C/C=C(\C)OCOC  452 ± 9  60 ± 3